Calculated reaction energies (electronic energies, gas phase; products apart, ions in contact; closed-shell steps only)

CO/C=C/CC(C)=O

| product | reaction energy (kJ/mol) | kind |
|---|---|---|
| COC1CC=C(C)O1 | -22 ± 1 |  |

CC(N)OCCl

| product | reaction energy (kJ/mol) | kind |
|---|---|---|
| C=O.CC=[NH2+].[Cl-] | 71 ± 2 |  |
| C=COCCl.N | 97 ± 2 | loss of ammonia |

CO[C@@]1(Br)C[C@H](C)CO1

| product | reaction energy (kJ/mol) | kind |
|---|---|---|
| Br.COC1=CC(C)CO1 | 99 ± 3 | loss of hydrogen bromide |
| COC(=O)CC(C)CBr | -66 ± 3 |  |
| CC1C=C(Br)OC1.CO | 124 ± 3 | loss of methanol |

F[C@@]1(Cl)S[C@@]2(CS)CC[C@@H]1C2

| product | reaction energy (kJ/mol) | kind |
|---|---|---|
| F[C@](S)(Cl)[C@@H]1CC/C(=C\S)C1 | 66 ± 3 |  |
| C=S.F[C@@]1(Cl)S[C@H]2CC[C@@H]1C2 | 122 ± 3 |  |

NNCCNO

| product | reaction energy (kJ/mol) | kind |
|---|---|---|
| N=CCNN.O | -106 ± 2 | loss of water |
| N.N=CCNO | -56 ± 2 | loss of ammonia |
| NNCC[NH2+][O-] | 64 ± 2 |  |

C#C/C=C\OCOc1ccccc1

| product | reaction energy (kJ/mol) | kind |
|---|---|---|
| O=CC=C=CCOc1ccccc1 | -65 ± 2 | [1,5] shift of a group |
| C#C[C@@H]1[C@@H]2OCOC3=C[C@@H]2C=C[C@H]31 | 222 ± 2 |  |

COC(=S)NC(C)=O

| product | reaction energy (kJ/mol) | kind |
|---|---|---|
| COC(=S)/N=C(\C)O | 46 ± 2 | [1,3] hydrogen shift |
| CO/C(S)=N\C(C)=O | 74 ± 2 | [1,3] hydrogen shift |
| CC(=O)N=C=S.CO | 95 ± 2 | loss of methanol |
| C=C=O.COC(=N)S | 184 ± 2 | loss of ketene |
| C=C(O)NC(=S)OC | 72 ± 2 | [1,3] hydrogen shift |
| C.COC(=S)N=C=O | 82 ± 2 | loss of methane |

NCC1=C(Cl)CC(O)C1

| product | reaction energy (kJ/mol) | kind |
|---|---|---|
| NCC1=C(Cl)C=CC1.O | 42 ± 3 | loss of water |
| NCC1=C(Cl)CC=C1.O | 42 ± 3 | loss of water |
| C=C(CN)C(Cl)CC=O | 39 ± 3 |  |
| C=C1CC(O)C=C1Cl.N | 51 ± 3 | loss of ammonia |
| C/C(CN)=C(/Cl)CC=O | 39 ± 3 |  |
| C/C(Cl)=C(/CN)CC=O | 31 ± 3 |  |

C=C(C)N1CCC1=C

| product | reaction energy (kJ/mol) | kind |
|---|---|---|
| C=C(C)N=C1CCC1 | -15 ± 2 | [1,3] shift of a group |

[SiH3]CO/C=C/Cl

| product | reaction energy (kJ/mol) | kind |
|---|---|---|
| ClC1COC[SiH2]1 | -86 ± 2 |  |
| C=[SiH2].O=CCCl | 88 ± 2 |  |
| C[SiH2]O/C=C/Cl | -191 ± 2 |  |
| C=[SiH2].O/C=C/Cl | 124 ± 2 |  |

CCC(C)(C)C#CF

| product | reaction energy (kJ/mol) | kind |
|---|---|---|
| C=C.CC(C)=C=CF | 48 ± 2 | loss of ethylene |
| CCC1(C)C/C1=C/F | -51 ± 2 |  |
| C#CF.C=C(C)CC | 109 ± 2 |  |

CC(N)PCC(=C=O)CO

| product | reaction energy (kJ/mol) | kind |
|---|---|---|
| C[C@@H](N)P1C[C@@]1(C=O)CO | -35 ± 3 |  |
| C=O.CC(N)PCC#CO | 201 ± 3 | loss of formaldehyde |
| C=O.CC(N)PCC=C=O | 77 ± 3 | loss of formaldehyde |
| N[C@@H]1CC(=O)[C@@H](CO)CP1 | -117 ± 3 |  |
| CC(N)PCC1=C(O)OC1 | 61 ± 3 |  |